Easiest reactions found, calculated (electronic energies, gas phase; products apart; from a machine-learned potential)

Start: C=C=CC(C)(Br)N(C)N
- C=C/C=C(\C)Br.C=NN: activation energy 46.1 ± 0.7 kcal/mol, reaction energy +1.4 ± 0.6 kcal/mol
- C=C/C=C(\C)Br.CN=N: activation energy 53.3 ± 0.6 kcal/mol, reaction energy +3.6 ± 0.6 kcal/mol
- C#CC.C=C(Br)N(C)N: activation energy 70.7 ± 0.6 kcal/mol, reaction energy +28.9 ± 0.6 kcal/mol

Start: NCCN1O[C@@H](Cl)[C@H]1O
- NCC/N=C\O.O=CCl: activation energy 37.3 ± 2.1 kcal/mol, reaction energy -35.1 ± 0.6 kcal/mol
- NCC/N=C/O.O=CCl: activation energy 40.6 ± 2.1 kcal/mol, reaction energy -37.6 ± 0.6 kcal/mol

Start: CONC1=NC(C)CNC1
- C=O.CC1CNCC(=N)N1: activation energy 39.2 ± 0.7 kcal/mol, reaction energy -25.6 ± 0.7 kcal/mol
- CNCC(C)N=C=NOC: activation energy 92.9 ± 0.7 kcal/mol, reaction energy +22.2 ± 0.7 kcal/mol

Start: C[C@@H]1O[C@@H](S)CC[SiH2]1
- CC(O)[SiH2]CCC=S: activation energy 37.2 ± 0.6 kcal/mol, reaction energy +11.0 ± 0.6 kcal/mol
- CC[Si@@H]1CC[C@H](S)O1: activation energy 55.1 ± 0.6 kcal/mol, reaction energy -40.6 ± 0.6 kcal/mol
- CC1OC=CC[SiH2]1.S: activation energy 55.8 ± 0.6 kcal/mol, reaction energy +18.4 ± 0.6 kcal/mol
- C=C[SiH2]CCC(O)S: activation energy 64.9 ± 0.6 kcal/mol, reaction energy +7.3 ± 0.6 kcal/mol
- C[C@@H]1[OH+][C@@H](S)CC[SiH-]1: activation energy 73.2 ± 0.6 kcal/mol, reaction energy +72.3 ± 0.6 kcal/mol
- CC(O)[SiH2]C/C=C\S: activation energy 73.3 ± 0.6 kcal/mol, reaction energy +9.8 ± 0.6 kcal/mol
- CC(O)[SiH2]C/C=C/S: activation energy 76.2 ± 0.6 kcal/mol, reaction energy +10.6 ± 0.6 kcal/mol